Isomers, calculated energies in kcal/mol (gas phase, no zero-point energy; best shapes found; ±0.6 kcal/mol)

| isomer | energy |
|---|---|
| C=C(CS)CCS[SiH2]C | 0.0 |
| C[C@@]1(CS)CCS[C@H]1[SiH3] | 6.3 |
| CC1(CCSC[SiH3])CS1 | 20.5 |
| C=C(CS)CCSC[SiH3] | 26.4 |

| isomer | energy |
|---|---|
| COC(=O)C(=N)N(C)O | 0.0 |
| CN(O)C1(N)COC1=O | 7.1 |
| COC1(O)N=C1N(C)O | 47.3 |